Calculated relative energies of isomers, kcal/mol (gas phase, no zero-point energy; best shapes found; ±0.4 kcal/mol)

isomer,energy
NC(=S)CCCl,0.0
N=C(S)CCCl,10.8
N/C(S)=C\CCl,15.9
[NH3+]/C([S-])=C/CCl,35.7